Loss of ethanol, calculated barrier and reaction energy (gas phase, no zero-point energy; products apart; closed-shell steps only; ±3 kJ/mol)

barrier, reaction energy in kJ/mol
CCOC(S)(Cl)Br | CCO.S=C(Cl)Br | 177 | 59
C=CC(N)(OCC)C(C)=S | C=CC(=N)C(C)=S.CCO | 221 | 52
CCOC(N)(C=O)CC | CCC(=N)C=O.CCO | 233 | 61
C/C=C(\Cl)C(N)OCC | C/C=C(\Cl)C=N.CCO | 243 | 53
C/C=C(/OCC)C(Cl)C=N | CC=C=C(Cl)C=N.CCO | 293 | 119
CCOC(C#CC=O)CC | C/C=C/C#CC=O.CCO | 299 | 52
C/C=C(\Cl)C(N)OCC | C=C/C(Cl)=C/N.CCO | 309 | 53
CCOC(=N)C(C)N | CC1NC1=N.CCO | 350 | 206
CCOC(=N)C(C)N | CC(N)=C=N.CCO | 360 | 179